Calculated barriers (electronic energies, gas phase; closed-shell steps only)

Start: N=C=C1OC1CCCN
* [NH+]#C/C([O-])=C/CCCN, barrier 27.1 ± 2.1 kcal/mol  (ring opening)
* [NH+]#C/C([O-])=C\CCCN, barrier 28.2 ± 2.1 kcal/mol  (ring opening)
* N=C=C(O)/C=C/CCN, barrier 51.2 ± 0.6 kcal/mol
* NCCC[C@H]1O[C@]12C=N2, barrier 58.9 ± 0.6 kcal/mol
* N=CC(=O)/C=C/CCN, barrier 64.3 ± 2.1 kcal/mol
* NC#CO/C=C\CCN, barrier 67.3 ± 0.6 kcal/mol

* * *

Start: C=C(O)COCC
* CCOCC(C)=O, barrier 61.1 ± 0.3 kcal/mol  ([1,3] hydrogen shift)
* C=C.C=C(O)CO, barrier 74.3 ± 0.3 kcal/mol  (loss of ethylene)
* CCCC(O)C=O, barrier 85.2 ± 0.3 kcal/mol
* C#CCOCC.O, barrier 85.3 ± 0.3 kcal/mol  (loss of water)
* C=C=O.CCOC, barrier 104.5 ± 0.3 kcal/mol  (loss of ketene)